Lowest calculated barriers found (gas phase, electronic energies; relative to separate molecules; products apart, ions in contact; closed-shell steps only)

Reactions of C[C@H]1C[C@@H](C)[C@H](O)C1
  CC1=CCC(C)C1.O   reaction energy 9.0 ± 0.3 kcal/mol, activation energy 67.9 ± 0.3 kcal/mol
  C[C@H]1C=C[C@@H](C)C1.O   reaction energy 11.3 ± 0.3 kcal/mol, activation energy 71.0 ± 0.3 kcal/mol
  CC(C)CC(C)C=O   reaction energy 5.3 ± 0.3 kcal/mol, activation energy 82.4 ± 0.3 kcal/mol
  CCCC(C)CC=O   reaction energy 6.5 ± 0.3 kcal/mol, activation energy 83.2 ± 0.3 kcal/mol
Reactions of CC1CP1C=S.CCC(=O)ON
  CC1=[P+](C=S)C1.CCC(=O)[O-].N   reaction energy 49.5 ± 2.2 kcal/mol, activation energy 68.7 ± 2.2 kcal/mol
Reactions of CSN(C)CC1NC1=O
  CSN(C)CC=N.[C-]#[O+]   reaction energy -14.9 ± 0.6 kcal/mol, activation energy 34.5 ± 0.6 kcal/mol
  CSN(C)CCN=C=O   reaction energy -36.2 ± 0.6 kcal/mol, activation energy 47.7 ± 0.6 kcal/mol
  C=CNC=O.C=NSC   reaction energy -13.9 ± 0.6 kcal/mol, activation energy 58.3 ± 0.6 kcal/mol
  CSN(C)CC(=N)C=O   reaction energy -17.6 ± 0.6 kcal/mol, activation energy 58.5 ± 0.6 kcal/mol
  CSN(C)CC1N=C1O   reaction energy 7.7 ± 0.6 kcal/mol, activation energy 69.6 ± 0.6 kcal/mol
Reactions of CC/C(CN)=C(\C)OC
  CCC(C)(CN)C(C)=O   reaction energy -25.6 ± 0.6 kcal/mol, activation energy 74.3 ± 0.7 kcal/mol
  C/C=C(\CC)CN.C=O   reaction energy 11.3 ± 0.6 kcal/mol, activation energy 78.4 ± 2.1 kcal/mol
  CC[C@]1([C@H](C)OC)CN1   reaction energy 9.1 ± 0.6 kcal/mol, activation energy 82.6 ± 0.6 kcal/mol
Reactions of CCC(=O)NCC(C)O
  CCC(=O)OC(C)CN   reaction energy 2.2 ± 0.6 kcal/mol, activation energy 55.3 ± 0.6 kcal/mol
  C=C(C)O.CCC(=N)O   reaction energy 26.5 ± 0.6 kcal/mol, activation energy 68.8 ± 0.6 kcal/mol
  C=CCNC(=O)CC.O   reaction energy 17.2 ± 0.6 kcal/mol, activation energy 73.4 ± 0.6 kcal/mol
  C/C=C(\[O-])[NH2+]CC(C)O   reaction energy 38.0 ± 0.6 kcal/mol, activation energy 75.4 ± 0.6 kcal/mol
  CC=O.CCC(=O)NC   reaction energy 16.5 ± 0.6 kcal/mol, activation energy 84.7 ± 0.6 kcal/mol
  C.CCC(=O)NCC=O   reaction energy 12.5 ± 0.6 kcal/mol, activation energy 90.6 ± 0.6 kcal/mol
  CC.CC1CNC(=O)O1   reaction energy 3.1 ± 0.6 kcal/mol, activation energy 92.5 ± 0.6 kcal/mol
Reactions of CS(=O)NC(=S)Nc1ccccc1
  [CH2-][S+](O)NC(=S)Nc1ccccc1   reaction energy 33.0 ± 0.9 kcal/mol, activation energy 54.7 ± 0.9 kcal/mol
  [CH2-][S+]1NC(=S)NC2C=CC=CC2O1   reaction energy 61.9 ± 0.9 kcal/mol, activation energy 92.4 ± 0.9 kcal/mol
Reactions of C1C2=C1SONO2
  N=O.O=C1CC1=S   reaction energy -19.7 ± 0.6 kcal/mol, activation energy 3.5 ± 0.5 kcal/mol
Reactions of CC(C)(S)Br.N#CC(O)=S
  CC(C)(Br)SC(=N)C(O)=S   reaction energy -14.2 ± 0.7 kcal/mol, activation energy 46.9 ± 0.7 kcal/mol
  CC(C)(Br)S[NH+]=C=C(O)[S-]   reaction energy 27.6 ± 0.7 kcal/mol, activation energy 58.9 ± 2.1 kcal/mol